Lowest calculated barriers found (gas phase, electronic energies; products apart; closed-shell steps only; machine-learned potential, ±0.016 eV)

Reactions of C=C[C@@]1(O)CCO[C@@H]1C
1. C=COCC/C(O)=C/C; barrier 2.62 eV; energy change 0.58 eV
2. C[C@H]1OCC[C@@]12O[C@@H]2C; barrier 3.09 eV; energy change 0.37 eV
3. C=CC1=CCOC1C.O; barrier 3.10 eV; energy change 0.48 eV  (loss of water)
4. C=C=C1CCOC1C.O; barrier 3.47 eV; energy change 1.09 eV  (loss of water)
5. C=CC(=O)C(C)OCC; barrier 3.66 eV; energy change 0.26 eV
6. C=CC(O)(C=C)C(C)O; barrier 3.67 eV; energy change 0.50 eV
7. C=CC(=O)CCOCC; barrier 3.71 eV; energy change 0.31 eV
8. C=C.CC1OCCC1=O; barrier 3.97 eV; energy change 0.59 eV  (loss of ethylene)